Easiest reactions found, calculated (gas phase, electronic energies; products apart; from a machine-learned potential, ±0.6 kcal/mol)

{
  "reactant": "C[C@]1(C(=O)S)N[C@@H]1C[SiH3]",
  "reactions_kcal_mol": [
    {
      "product": "C[C@]1(C(O)=S)N[C@@H]1C[SiH3]",
      "barrier": 35.0,
      "reaction_energy": 1.7,
      "type": "[1,3] hydrogen shift"
    },
    {
      "product": "C=CC(C)(N[SiH3])C(=O)S",
      "barrier": 40.9,
      "reaction_energy": -16.0
    },
    {
      "product": "C/C(=[NH+]\\CC[SiH3])C(=O)[S-]",
      "barrier": 57.8,
      "reaction_energy": -1.4
    },
    {
      "product": "C/C(=[NH+]/CC[SiH3])C(=O)[S-]",
      "barrier": 61.0,
      "reaction_energy": -0.7
    },
    {
      "product": "C[C@@H]1N[C@@H]1C[SiH3].O=C=S",
      "barrier": 69.5,
      "reaction_energy": -1.3
    },
    {
      "product": "CC(N)(/C=C/[SiH3])C(=O)S",
      "barrier": 71.9,
      "reaction_energy": -7.3
    }
  ]
}